[1,5] hydrogen shift, calculated barrier and reaction energy (electronic energies, gas phase; closed-shell steps only)

(barrier, reaction energy; kcal/mol)
N=C[N+]1=C(C(F)=S)O[BH2-]C1 | N=CN1CBO/C1=C(/F)S | 54.5 ± 0.7 | -16.4 ± 0.7
NC(C#CCO)CF | [NH3+]C(C#C[CH-]O)CF | 65.4 ± 0.6 | 54.4 ± 0.6
S=C1C=NCC(Cl)C1 | SC1=CN=CC(Cl)C1 | 60.4 ± 0.6 | 2.9 ± 0.6
O=C=C=C1CCC=N1 | OC#CC1=CCC=N1 | 77.5 ± 0.6 | 19.0 ± 0.6
O=C=C=C1CC2CC2=N1 | O=C=CC1=NC2=CC2C1 | 73.4 ± 0.6 | -6.2 ± 0.6
CC/C=C/C(=O)CCN(C)S | C/C=C/C=C(/O)CCN(C)S | 88.8 ± 0.8 | 9.3 ± 0.8
C=N/C(=C\C)CC1=CC1 | C=C/C(CC1=CC1)=N\C | 36.4 ± 0.6 | -0.4 ± 0.6
CC(=C/O)/C(C)=C\CN | C/C(C=O)=C(/C)CCN | 55.1 ± 0.6 | -7.0 ± 0.6
C=C1CC[Si](O)(S)S1 | CC1=[S+][Si]([O-])(S)CC1 | 52.7 ± 0.6 | 31.6 ± 0.6
CC1=NC=C(S)CC1(O)ON | C[C@H]1N=CC(S)=C[C@]1(O)ON | 46.4 ± 0.8 | 4.1 ± 0.8
O=C1CCC(O)N=C1F | OC1=NC(F)=C(O)CC1 | 77.7 ± 2.1 | -0.8 ± 0.6
COC(=C=C=O)NO | CO/C(C#CO)=N\O | 57.1 ± 0.6 | 22.2 ± 0.6
CC(=O)/C(C)=C(/C)CO | C/C(O)=C(C)/C(C)=C/O | 33.3 ± 0.4 | 6.3 ± 0.4